Easiest reactions found, calculated (electronic energies, gas phase; reactants and products apart; closed-shell steps only)

Reactions of N#CCCCl.S=C1ON2SC12
→ S[C@]1(N=C=CCCl)ON2S[C@@H]21: barrier 173 ± 3 kJ/mol; ΔE 74 ± 3 kJ/mol

---

Reactions of C/N=C/NOC.C1CC2=C(O1)OO2
→ C=N[C@H](NOC)[C@@]12CCO[C@@H]1OO2: barrier 76 ± 4 kJ/mol; ΔE -273 ± 4 kJ/mol

---

Reactions of CC(F)C=O.O=CC(O)Cl
→ C/C(F)=C\O[C@H](O)[C@H](O)Cl: barrier 151 ± 3 kJ/mol; ΔE -20 ± 3 kJ/mol
→ C/C(F)=C/O[C@H](O)[C@@H](O)Cl: barrier 160 ± 3 kJ/mol; ΔE -10 ± 3 kJ/mol
→ C[C@H](F)[C@H](O)O/C=C(\O)Cl: barrier 161 ± 3 kJ/mol; ΔE -20 ± 3 kJ/mol
→ C[C@H](F)[C@@H](O)O[C@@H](Cl)C=O: barrier 170 ± 3 kJ/mol; ΔE -47 ± 3 kJ/mol

---

Reactions of CC1C=C(Cl)CC1
→ CC1=CC(Cl)=CC1.[H][H]: barrier 269 ± 2 kJ/mol; ΔE 127 ± 2 kJ/mol
→ C.ClC1=CCC=C1: barrier 330 ± 9 kJ/mol; ΔE 74 ± 2 kJ/mol
→ C[C@H]1C=C[C@H](Cl)C1: barrier 355 ± 9 kJ/mol; ΔE -2 ± 2 kJ/mol
→ C=C(Cl)C=C(C)C: barrier 355 ± 2 kJ/mol; ΔE 59 ± 2 kJ/mol
→ Cl[C@H]1CC[C@@H]2C[C@@H]21: barrier 358 ± 2 kJ/mol; ΔE 24 ± 2 kJ/mol
→ ClC1=CCCCC1: barrier 571 ± 2 kJ/mol; ΔE -17 ± 2 kJ/mol